Isomers by computed energy, kcal/mol (electronic energies, gas phase; best shapes found; ±0.7 kcal/mol)

CCC(C)(C(C)=N)C(N)=O < C=C(N)C(C)(CC)C(N)=O < CCC(C)(C(C)=N)C(=N)O
0.0, 4.0, 14.4